Lowest calculated barriers found (gas phase, electronic energies; relative to separate molecules; products apart, ions in contact; closed-shell steps only)

From C=CNNC.CC1(O)O[SiH2]1

| product | barrier (kJ/mol) | reaction energy (kJ/mol) | kind |
|---|---|---|---|
| CNNCC[Si@H]1O[C@]1(C)O | 96 ± 3 | -129 ± 3 | addition |


From CC/N=C(/CO)C(N)O

| product | barrier (kJ/mol) | reaction energy (kJ/mol) | kind |
|---|---|---|---|
| CC/N=C(\C=O)CO.N | 178 ± 3 | 48 ± 3 | loss of ammonia |
| CC/N=C(\C=N)CO.O | 230 ± 3 | 47 ± 3 | loss of water |


From FC1=NN2CC2S1

| product | barrier (kJ/mol) | reaction energy (kJ/mol) | kind |
|---|---|---|---|
| FC1N=NC=CS1 | 127 ± 2 | -36 ± 2 |  |
| C=C/N=N\C(F)=S | 185 ± 9 | 38 ± 2 |  |
| F[C@]12C[C@H](N=N1)S2 | 208 ± 9 | 12 ± 2 | [1,3] shift of a group |
| C=C1NN=C(F)S1 | 225 ± 2 | -76 ± 2 |  |
| N=C(F)SC1C=N1 | 261 ± 9 | -4 ± 2 |  |
| C=C1N=NC(F)S1 | 305 ± 3 | -60 ± 2 |  |


From NCCC1=CC1.O=CC(=O)C=O

| product | barrier (kJ/mol) | reaction energy (kJ/mol) | kind |
|---|---|---|---|
| NCCC1=C[C@H]1[C@H](O)C(=O)C=O | 68 ± 4 | -117 ± 4 | addition |


From CC(=S)C1C=C1N

| product | barrier (kJ/mol) | reaction energy (kJ/mol) | kind |
|---|---|---|---|
| C/C([S-])=C\C=C=[NH2+] | 103 ± 2 | 4 ± 2 | ring opening |
| C/C(S)=C\C=C=N | 138 ± 2 | -84 ± 2 |  |
| C[C@H]1S[C@@]12C=C2N | 181 ± 2 | 26 ± 2 |  |
| C=C(S)C1CC1=N | 197 ± 2 | -17 ± 2 |  |
| C=C(S)C1C=C1N | 249 ± 2 | 30 ± 2 | [1,3] hydrogen shift |
| CC=S.N=C1C=C1 | 321 ± 2 | 135 ± 2 |  |


From O=S(=O)(Cl)CC1CC1

| product | barrier (kJ/mol) | reaction energy (kJ/mol) | kind |
|---|---|---|---|
| Cl.O=S(=O)=CC1CC1 | 242 ± 2 | 154 ± 2 | loss of hydrogen chloride |
| O=S(O)(Cl)=CC1CC1 | 286 ± 2 | 185 ± 2 | [1,3] hydrogen shift |
| CC/C=C/S(=O)(=O)Cl | 342 ± 9 | -22 ± 2 |  |
| C=CCOS(=C)(=O)Cl | 384 ± 2 | 206 ± 2 |  |
| O=S1(O)(Cl)CC2CC21 | 393 ± 2 | 241 ± 2 |  |
| O=S1(O)(Cl)CC12CC2 | 430 ± 2 | 369 ± 3 |  |


From C=C(O)/N=C/C.NCCCCl

| product | barrier (kJ/mol) | reaction energy (kJ/mol) | kind |
|---|---|---|---|
| C=C(O)[N-]CC.[NH2+]=CCCCl | 214 ± 9 | 207 ± 9 | hydrogen transfer between molecules |


From NC12CN1/C(=N\O)O2

| product | barrier (kJ/mol) | reaction energy (kJ/mol) | kind |
|---|---|---|---|
| NC(=O)CN=C=NO | 18 ± 2 | -162 ± 2 |  |
| NC1=NC1.O=C=NO | 108 ± 2 | 28 ± 2 | retro-[2+2] cycloaddition |
| N=C1CN/C(=N\O)O1 | 230 ± 2 | -203 ± 2 |  |


From CC1(C)NCC(=S)CC1F

| product | barrier (kJ/mol) | reaction energy (kJ/mol) | kind |
|---|---|---|---|
| CC1(C)C=CC(=S)CN1.F | 249 ± 3 | 38 ± 3 | loss of hydrogen fluoride |
| CC1(C)NCC(S)=CC1F | 254 ± 3 | 6 ± 3 | [1,3] hydrogen shift |
| C=C(C)C(F)CC(=S)CN | 300 ± 3 | 76 ± 3 |  |
| CC1(C)[NH2+]C[C@]2([S-])C[C@]12F | 317 ± 3 | 221 ± 3 |  |
| CC(C)=[NH+]C/C([S-])=C\CF | 409 ± 3 | 128 ± 3 |  |


From CCC[C@H](S[SiH2]C=N)[C@@H](C)Cl

| product | barrier (kJ/mol) | reaction energy (kJ/mol) | kind |
|---|---|---|---|
| CCC[C@@H](Cl)[C@H](C)S[SiH2]C=N | 203 ± 3 | 2 ± 3 |  |
| C=CC(CCC)S[SiH2]C=N.Cl | 225 ± 3 | 82 ± 3 | loss of hydrogen chloride |
| C/C=C(/CCC)S[SiH2]C=N.Cl | 240 ± 3 | 73 ± 3 | loss of hydrogen chloride |
| CCC/C=C(/C)Cl.N=C[SiH2]S | 278 ± 3 | 78 ± 3 |  |


From C[C@H]1OC[C@H]1P(C)Br

| product | barrier (kJ/mol) | reaction energy (kJ/mol) | kind |
|---|---|---|---|
| CC1C=CO1.CPBr | 233 ± 2 | 139 ± 2 |  |
| C=CP(C)Br.CC=O | 234 ± 2 | 21 ± 2 | retro-[2+2] cycloaddition |
| C/C=C/COP(C)Br | 249 ± 2 | -84 ± 2 |  |
| Br.C=P[C@@H]1CO[C@@H]1C | 256 ± 2 | 186 ± 2 | loss of hydrogen bromide |
| C/C=C\P(C)Br.C=O | 261 ± 2 | 46 ± 2 | retro-[2+2] cycloaddition |
| C=CC(CO)P(C)Br | 267 ± 2 | -27 ± 2 |  |
| C/C=C(/CO)P(C)Br | 332 ± 2 | -36 ± 2 |  |


From C=NC(N)(S)/C(C)=C/F

| product | barrier (kJ/mol) | reaction energy (kJ/mol) | kind |
|---|---|---|---|
| C=NC([NH3+])([S-])/C(C)=C/F | 114 ± 3 | 62 ± 3 | [1,3] hydrogen shift |
| C=[NH+]C(N)([S-])/C(C)=C/F | 123 ± 3 | 65 ± 3 | [1,3] hydrogen shift |
| C=NC(=N)/C(C)=C/F.S | 128 ± 3 | 30 ± 3 | loss of hydrogen sulfide |
| C=C1[C@H](F)N(C)[C@]1(N)S | 243 ± 9 | 10 ± 3 |  |